Ring opening, calculated (electronic energies, gas phase; from a machine-learned potential, ±0.6 kcal/mol)

barrier, reaction energy in kcal/mol
CC1=C(C)[C@]2(N)O[C@@H]2N1 | CC1=[NH+]C([O-])C(N)=C1C | 8.7 | -0.4
O=C1CC2=CSC2O1 | O=C1CC(C=S)=CO1 | 14.2 | -20.6
C=C(Br)C1=CNCN=C1 | C=N/C=C(\C=N)C(=C)Br | 29.3 | 19.1
CCC1=C(C)C(O)C1 | C=C(CC)/C(C)=C/O | 29.5 | -7.4
FC(=S)OC1=CCN1 | C=CC(=N)OC(F)=S | 31.2 | -23.6
CC1=NCCC(Cl)=C1F | C=N/C(C)=C(/F)C(=C)Cl | 45.8 | 27.8